Easiest reactions found, calculated (electronic energies, gas phase; relative to separate molecules; products apart, ions in contact; from a machine-learned potential)

Reactions of C1=NCN=CC1.C=COSO
  C[C@H](OSO)[C@@H]1CC=NC=N1   barrier 34.6 ± 0.8 kcal/mol   ΔE = -30.7 ± 0.8 kcal/mol
  C[C@H](OSO)[C@H]1CC=NC=N1   barrier 35.8 ± 0.8 kcal/mol   ΔE = -33.5 ± 0.8 kcal/mol
  OSOCCC1CC=NC=N1   barrier 35.9 ± 0.8 kcal/mol   ΔE = -27.7 ± 0.8 kcal/mol
  O=CCC1CC=NCN1SO   barrier 38.5 ± 0.8 kcal/mol   ΔE = -38.3 ± 0.8 kcal/mol


Reactions of O=C=NO[C@H]1[C@H]2N[C@H]21
  N#C[O-].O=CC1C=[NH+]1   barrier 30.3 ± 2.1 kcal/mol   ΔE = +13.3 ± 2.1 kcal/mol
  N=C/C=C/ON=C=O   barrier 32.3 ± 0.6 kcal/mol   ΔE = -42.2 ± 0.6 kcal/mol
  N=C=O.O=CC1C=N1   barrier 34.1 ± 2.1 kcal/mol   ΔE = -60.8 ± 0.6 kcal/mol
  N#CO[C@H]1N[C@H]1C=O   barrier 41.3 ± 0.6 kcal/mol   ΔE = -57.0 ± 0.6 kcal/mol
  N#CO.O=C1[C@@H]2N[C@H]12   barrier 52.2 ± 2.1 kcal/mol   ΔE = -12.7 ± 0.6 kcal/mol


Reactions of CCC(=C=NC)C(C)F
  C=CC(=C=NC)CC.F   barrier 52.8 ± 0.6 kcal/mol   ΔE = +12.4 ± 0.6 kcal/mol
  CCC1=[C-][NH+](C)CC1F   barrier 65.9 ± 0.7 kcal/mol   ΔE = +36.4 ± 0.6 kcal/mol
  C=C.CNC#CC(C)F   barrier 66.0 ± 0.7 kcal/mol   ΔE = +42.2 ± 0.6 kcal/mol
  C=CF.CCC#CNC   barrier 67.7 ± 0.6 kcal/mol   ΔE = +42.4 ± 0.6 kcal/mol